Computed reactions and barriers (electronic energies, gas phase; products apart; ±2 kJ/mol)

CC1=[C:1](C#[N:2])[C:3]1(C)[CH3:4] → CC(=[C:1]=C=[NH:2])[C:3](C)=[CH2:4] (rearrangement): broken C1–C3, C4–H5; formed N2–H5; Ea = 214 kJ/mol; energy change +26 kJ/mol

CC1(C)C(C#[N:2])=C1[CH3:1] → CC1(C)C(=C=[NH:2])C1=[CH2:1] ([1,5] hydrogen shift): broken C1–H3; formed N2–H3; Ea = 278 kJ/mol; energy change +94 kJ/mol

C[C:1]1=C(C#N)[C:2]1(C)[CH3:3] → C/[CH:1]=C(/C#N)[C:2](C)=[CH2:3] (rearrangement): broken C1–C2, C3–H4; formed C1–H4; Ea = 301 kJ/mol; energy change -117 kJ/mol

C[C:2]1([CH3:3])C(C#N)=C1[CH3:1] → C[C:2]1=C(C#N)C1=[CH2:1].[CH4:3] (loss of methane): broken C1–H4, C2–C3; formed C3–H4; Ea = 386 kJ/mol; energy change +114 kJ/mol

---

C[C:2]1([CH3:1])CC(=[S:3])[CH:4]1O → C[C:2](C/C([SH:3])=[CH:4]/O)=[CH2:1] (rearrangement): broken C1–H5, C2–C4; formed S3–H5; Ea = 116 kJ/mol; energy change -10 kJ/mol

C[C:1]1(C)[CH2:2][C:3](=S)[CH:4]1O → C[C:1](C)=[CH:4]O.S=[C:3]=[CH2:2] (retro-[2+2] cycloaddition): broken C1–C2, C3–C4; Ea = 158 kJ/mol; energy change +109 kJ/mol

CC1(C)C(O)C(=[S:2])[CH2:1]1 → CC1(C)C(O)C([SH:2])=[CH:1]1 (rearrangement): broken C1–H3; formed S2–H3; Ea = 259 kJ/mol; energy change +28 kJ/mol

C[C:1]1(C)CC(=S)[CH:2]1[OH:3] → C[CH:1](C)CC(=S)[CH:2]=[O:3] (rearrangement): broken C1–C2, O3–H4; formed C1–H4; Ea = 341 kJ/mol; energy change -34 kJ/mol

---

CCC(=[NH:1])[O:2][CH:3]=[NH:4] → CCC([NH2:1])=[O:2].[CH:3]#[N:4] (loss of hydrogen cyanide): broken O2–C3, N4–H5; formed N1–H5; Ea = 87 kJ/mol; energy change -32 kJ/mol

CC[C:1](=[NH:2])[O:3]C=[NH:4] → C(=[O:3])[NH2:4].CC[C:1]#[N:2] (fragmentation): broken C1–O3, N2–H5; formed N4–H5; Ea = 144 kJ/mol; energy change -41 kJ/mol

C[CH2:1][C:2](=N)[O:3]C=[NH:4] → C(=[O:3])[NH2:4].C[CH:1]=[C:2]=N (fragmentation): broken C1–H5, C2–O3; formed N4–H5; Ea = 247 kJ/mol; energy change +74 kJ/mol

C[CH2:1][C:2](=N)[O:3]C=N → C[CH:1]=[C:2]=N.N=C[OH:3] (fragmentation): broken C1–H4, C2–O3; formed O3–H4; Ea = 275 kJ/mol; energy change +119 kJ/mol